Easiest reactions found, calculated (gas phase, no zero-point energy; products apart)

From FSN=C=CP=S

| product | barrier (kJ/mol) | reaction energy (kJ/mol) | kind |
|---|---|---|---|
| N#C/C=P\SSF | 105 ± 2 | -100 ± 2 | [1,5] shift of a group |
| F/[S+]=N/C#CP[S-] | 248 ± 2 | 101 ± 2 | [1,2] hydrogen shift |

From COP1CC1N

| product | barrier (kJ/mol) | reaction energy (kJ/mol) | kind |
|---|---|---|---|
| COPCC=N | 162 ± 2 | -8 ± 2 |  |
| CO[P-]CC=[NH2+] | 180 ± 9 | 162 ± 9 | ring opening |
| COP(C)C=N | 209 ± 2 | -28 ± 2 |  |
| COP/C=C/N | 214 ± 2 | -16 ± 2 |  |
| COP1=CC=1.N | 262 ± 2 | 95 ± 2 | loss of ammonia |